[1,5] hydrogen shift, calculated (gas phase, no zero-point energy; closed-shell steps only; machine-learned potential)

barrier, reaction energy in kJ/mol
- [CH2+]/C(=C\C1CC1)COC → C=[O+]CC(=C)CC1CC1: 69 ± 2, 28 ± 2
- CC1C=CN=C1C(=S)Br → CC1=CC=NC1C(=S)Br: 118 ± 3, 0 ± 3
- C/N=N\C(=N\SN)C(=S)Cl → C=N/N=C(\NSN)C(=S)Cl: 127 ± 3, -73 ± 3
- FC1=CCC2(F)C(S)=C12 → FC1=C2C(=S)C2(F)CC1: 145 ± 3, 9 ± 3
- C[C@H](O)[C@](N)(C#CN)N[SiH3] → C[C@H](O)[C@](N)(C#C[NH-])[NH2+][SiH3]: 194 ± 3, 141 ± 3
- C=C=CC=C(C)C → C#C/C=C\C(C)C: 226 ± 1, 14 ± 1
- CC#CN(N)C1=CC1 → C/C=[C-]/[N+](N)=C1C=C1: 229 ± 2, 126 ± 2
- CC1=CN=C=CC1 → CC1C=NC#CC1: 257 ± 2, 106 ± 2
- CCC#CC#CC(C)=C1CC1 → CCC#CC=C=C(C)C1=CC1: 259 ± 2, 78 ± 2
- CC#C/C(=N\N)NN → C=C=C=C([N-]N)[NH2+]N: 261 ± 2, 221 ± 2
- CC1=C(C)C(C)OC=C1 → C=C1C(C)=CCOC1C: 283 ± 2, 17 ± 2
- CC#Cc1ccon1 → C=C=C=C1C=CON1: 300 ± 2, 155 ± 2
- C=C(C)/N=C(\C)C=S → CC(=C=S)N=C(C)C: 301 ± 2, 13 ± 2
- CC1(C)CC=C1N=O → CC1(C)C=C/C1=N\O: 323 ± 9, -60 ± 9
- CON=C=C(Cl)C1=CC1 → CO/N=C/C(Cl)=C1C=C1: 336 ± 3, -63 ± 3